Loss of hydrogen fluoride: 6 computed examples (gas phase, electronic energies; products apart; closed-shell steps only; ±0.7 kcal/mol)

reaction energy, barrier in kcal/mol
- N[C@]1(F)N=C2C[C@]1(Cl)CO2 → F.N=C1N=C2CC1(Cl)CO2: +10.4, 32.1
- CC/C(=N\C(F)CC)NC → C/C=C(\N=C\CC)NC.F: +23.8, 45.9
- CCCCC(O)(F)C#N → CCCCC(=O)C#N.F: +8.3, 46.2
- NC1(F)COC1 → F.NC1=COC1: +25.0, 56.0
- C[C@H]1C=C[C@H](F)[C@]1(C)C=O → CC1=CC=CC1(C)C=O.F: +5.0, 56.5
- CCC1(F)CC1(C)C → CCC1=CC1(C)C.F: +36.3, 73.3